Lowest calculated barriers found (electronic energies, gas phase; relative to separate molecules; products apart, ions in contact; closed-shell steps only; machine-learned potential)

reaction, reaction energy, barrier (kcal/mol)
C/C=C1\CNOC(C)(C)O1 >> C=C(C)ONCC(=O)CC  4 ± 1  50 ± 1
C/C=C1\CNOC(C)(C)O1 >> CC(C)=O.CC1NCC1=O  -17 ± 1  57 ± 2
C/C=C1\CNOC(C)(C)O1 >> C=C(C)ONC/C(O)=C\C  15 ± 1  62 ± 1
C/C=C1\CNOC(C)(C)O1 >> CC1C(=O)CNOC1(C)C  -14 ± 1  63 ± 1
C/C=C1\CNOC(C)(C)O1 >> C/C=C1/OC1N.CC(C)=O  0 ± 1  74 ± 1
C/C=C1\CNOC(C)(C)O1 >> CC=C=CNOC(C)(C)O  22 ± 1  86 ± 1
C/C=C1\CNOC(C)(C)O1 >> CC[C@@]12CNO[C@@](C)(C1)O2  4 ± 1  100 ± 1
CCC1(CN)CCN1 >> C=C.CCC(=N)CN  10 ± 1  61 ± 2
CCC1(CN)CCN1 >> CCC1=NCC1.[CH2-][NH3+]  83 ± 1  72 ± 1
CCC1(CN)CCN1 >> C=C(CC)CN.C=N  16 ± 1  79 ± 1
NCOC=C=C([SiH3])S >> C=N.O=C/C=C(/[SiH3])S  -4 ± 1  37 ± 1
NCOC=C=C([SiH3])S >> C=N.O=C/C=C(\[SiH3])S  -5 ± 1  37 ± 1
NCOC=C=C([SiH3])S >> NCO/C=C/C([SiH3])=S  -18 ± 1  48 ± 1
NCOC=C=C([SiH3])S >> C=N.OC=C=C([SiH3])S  20 ± 1  52 ± 1
C/C(N)=C/CS.O=C=C=NO >> C[C@@]1(N)/C(=N\O)C(=O)[C@@H]1CS  -43 ± 1  1 ± 1
C/C(N)=C/CS.O=C=C=NO >> CC(=N)CCS.O=C=C=NO  -2 ± 1  16 ± 1
N#CCCC(=O)OP([O-])(O)(O)F >> N#CCCC(=O)O.O=P([O-])(O)F  -34 ± 1  1 ± 1
CC[C@@H]1NOCO[C@@H]1N >> CCC(C=N)NOCO  11 ± 1  56 ± 1
CC[C@@H]1NOCO[C@@H]1N >> CC[C@H](N)[C@@H](N)OC=O  -44 ± 1  64 ± 2
CC[C@@H]1NOCO[C@@H]1N >> CCC(=N)C(N)OCO  -28 ± 1  65 ± 2